Calculated relative energies of isomers, kJ/mol (gas phase, no zero-point energy; best shapes found; ±2 kJ/mol)

O=C1NC(=O)C(Br)N1  0
O=C1N=C(O)C(Br)N1  64
NC(=O)C(Br)N=C=O  66
O=C1NC(O)=NC1Br  69
NC(Br)C(=O)N=C=O  88
NC(=O)NC(Br)=C=O  161

CCCNC(C)=O  0
CC1(O)CCCN1  45
CC(=O)CCCN  55
CCC/N=C(\C)O  57
CCCOC(C)=N  65
C=C(O)NCCC  110